Calculated reactions, lowest barriers found (gas phase, no zero-point energy; ±1.8 kJ/mol)

From O=C1[C@H](Br)[C@@H]1F
- O=C(Br)/C=C\F: activation energy 85 kJ/mol, ΔE = -167 kJ/mol
- O=C(F)/C=C\Br: activation energy 103 kJ/mol, ΔE = -200 kJ/mol
- O=C=C(F)CBr: activation energy 233 kJ/mol, ΔE = -77 kJ/mol